Computed reactions and their energies (gas phase, electronic energies; products apart, ions in contact; closed-shell steps only; ±0.02 eV)

CN(C)[CH:2](Cl)CCC[O-:1] → CN(C)[C-:2](Cl)CCC[OH:1] ([1,5] hydrogen shift): broken C2–H3; formed O1–H3; ΔE = 0.55 eV

CN(C)[CH:3](C[CH2:2][CH2:1][O-])[Cl:4] → CN(C)[CH:3]1C[CH2:2]1.O=[CH2:1].[Cl-:4] (fragmentation): broken C1–C2, C3–Cl4; formed C2–C3; ΔE = -0.12 eV

CN(C)C(Cl)CC[CH2:2][O-:1] → CN(C)C(Cl)CC[CH-:2][OH:1] ([1,2] hydrogen shift): broken C2–H3; formed O1–H3; ΔE = 1.51 eV

* * *

CCOCC[O:1][CH2:2][OH:3] → CCOCC[OH:1].[CH2:2]=[O:3] (loss of formaldehyde): broken O1–C2, O3–H4; formed O1–H4; ΔE = 0.77 eV

CC[O:1][CH2:2]COC[OH:3] → C1OC[O:3][CH2:2]1.CC[OH:1] (loss of ethanol): broken O1–C2, O3–H4; formed O1–H4, C2–O3; ΔE = 0.55 eV

CCOC[CH2:1][O:2][CH2:3]O → CCOC[CH:1]=[O:2].O[CH3:3] (loss of methanol): broken C1–H4, O2–C3; formed C3–H4; ΔE = 0.71 eV

OC[O:3][CH2:2]COC[CH3:1] → C1OC[CH2:2][CH2:1]1.OC[OH:3] (fragmentation): broken C1–H4, C2–O3; formed C1–C2, O3–H4; ΔE = 0.07 eV

* * *

S[C@:1]12[O:2]C=C[C@H:3]1[O:4]2 → S[C:1](/[CH:3]=C\C=[O:2])=[O:4] (rearrangement): broken C1–O2, C3–O4; ΔE = -1.14 eV

C1=C[C@@H]2[C@:2]([SH:1])(O1)[O:3]2 → C1=CC([OH:3])[C:2](=[S:1])O1 (rearrangement): broken S1–H4, C2–O3; formed O3–H4; ΔE = -0.88 eV

* * *

C[CH2:1][C@@H:2]([C@@H](CN)CF)[F:3] → C/[CH:1]=[CH:2]\C(CN)CF.[FH:3] (loss of hydrogen fluoride): broken C1–H4, C2–F3; formed F3–H4; ΔE = 0.65 eV

CC[C@H](F)[C@H:1](CF)[CH2:2][NH2:3] → CCC(F)[C:1](CF)=[CH2:2].[NH3:3] (loss of ammonia): broken C1–H4, C2–N3; formed N3–H4; ΔE = 0.65 eV

CC[C@H](F)[C@@H:1](CN)[CH2:2][F:3] → CCC(F)[C:1](CN)=[CH2:2].[FH:3] (loss of hydrogen fluoride): broken C1–H4, C2–F3; formed F3–H4; ΔE = 0.54 eV

CC[C@H:1]([F:2])[C@@H:3](CN)CF → CC/[CH:1]=[C:3](/CN)CF.[FH:2] (loss of hydrogen fluoride): broken C1–F2, C3–H4; formed F2–H4; ΔE = 0.65 eV

CC[C@H](F)[C@H:1](CF)[CH2:2][NH2:3] → CCC(F)[CH2:1]CF.[CH2:2]=[NH:3] (fragmentation): broken C1–C2, N3–H4; formed C1–H4; ΔE = 0.90 eV

* * *

C=C(C)C[C:1](C)([NH2:2])[OH:3] → C=C(C)C[C:1](C)=[O:3].[NH3:2] (loss of ammonia): broken C1–N2, O3–H4; formed N2–H4; ΔE = 0.34 eV

CC(=[CH2:1])[CH2:2][C:3](C)(N)[OH:4] → CC([CH3:1])=[CH2:2].C[C:3](N)=[O:4] (fragmentation): broken C2–C3, O4–H5; formed C1–H5; ΔE = -0.08 eV

C=C(C)C[C:1](C)([NH2:2])[OH:3] → C=C(C)C[C:1](C)=[NH:2].[OH2:3] (loss of water): broken C1–O3, N2–H4; formed O3–H4; ΔE = 0.53 eV

C=C(C)[CH2:1][C:2](C)(N)[OH:3] → C=C(C)/[CH:1]=[C:2](\C)N.[OH2:3] (loss of water): broken C1–H4, C2–O3; formed O3–H4; ΔE = 0.63 eV

* * *

C1=CCC(=[N:3][NH:2][CH3:1])C1 → C1=CCC(=[NH:3])C1.[CH2:1]=[NH:2] (fragmentation): broken C1–H4, N2–N3; formed N3–H4; ΔE = 0.12 eV

C[NH:1]N=[C:2]1C[CH:3]=[CH:4]C1 → C/[N:1]=N/[C@:2]12C[C@H:3]1[CH2:4]C2 (rearrangement): broken N1–H5; formed C2–C3, C4–H5; ΔE = 1.26 eV

C1=C[CH2:3]C(=N[NH:2][CH3:1])C1 → C1=C[CH:3]=C(N=[NH:2])C1.[CH4:1] (loss of methane): broken C1–N2, C3–H4; formed C1–H4; ΔE = 0.60 eV